Calculated barriers (gas phase, electronic energies; from a machine-learned potential)

C[CH:2](C(C=O)=[CH2:1])[O:3][CH3:4] → C/[CH:2]=C(\C=O)[CH3:1].[O:3]=[CH2:4] (loss of formaldehyde): broken C2–O3, C4–H5; formed C1–H5; Ea = 46.7 ± 0.3 kcal/mol

C=C(C=O)[CH:1]([CH3:2])[O:3]C → C=C(C=O)[CH:1]=[CH2:2].C[OH:3] (loss of methanol): broken C1–O3, C2–H4; formed O3–H4; Ea = 72.5 ± 0.3 kcal/mol

CC(O[CH3:3])C(C=[O:2])=[CH2:1] → CC1O[CH2:3][CH2:1]/C1=C\[OH:2] (rearrangement): broken C3–H4; formed C1–C3, O2–H4; Ea = 76.1 ± 2.0 kcal/mol

CC(O[CH3:3])[C:2](C=O)=[CH2:1] → C[C@H]1O[CH2:3][CH2:1][C@@H:2]1C=O (rearrangement): broken C3–H4; formed C1–C3, C2–H4; Ea = 92.2 ± 0.3 kcal/mol